Calculated reactions, lowest barriers found (gas phase, no zero-point energy; reactants and products apart; closed-shell steps only)

Reactant: COC1=C(C)C(N)(N)SN1C
Product: CO/C(C(C)=C(N)N)=[N+](\C)[S-]
Barrier: 18.0 ± 0.8 kcal/mol
Reaction energy: +1.9 ± 0.9 kcal/mol

Reactant: COC1=C(C)C(N)(N)SN1C
Product: COc1c(C)c(=N)sn1C.N
Barrier: 56.9 ± 0.8 kcal/mol
Reaction energy: +3.7 ± 0.8 kcal/mol

Reactant: COC1=C(C)C(N)(N)SN1C
Product: C/C=C(\OC)N(C)SC(=N)N
Barrier: 81.0 ± 0.8 kcal/mol
Reaction energy: +5.3 ± 0.8 kcal/mol


Reactant: Cc1ccc(CC(=O)F)cc1.N
Product: Cc1ccc(CC(N)=O)cc1.F
Barrier: 25.1 ± 0.8 kcal/mol
Reaction energy: -7.8 ± 0.8 kcal/mol

Reactant: Cc1ccc(CC(=O)F)cc1.N
Product: CC1=CCC(N)(CC(=O)F)C=C1
Barrier: 70.7 ± 0.8 kcal/mol
Reaction energy: +15.6 ± 0.8 kcal/mol


Reactant: C#N.O=C(F)Cc1ccc(Cl)cc1
Product: N=CO/C(F)=C/c1ccc(Cl)cc1
Barrier: 42.3 ± 0.9 kcal/mol
Reaction energy: +14.1 ± 0.9 kcal/mol

Reactant: C#N.O=C(F)Cc1ccc(Cl)cc1
Product: O=C(F)CC1=C[C@@H]2C=N[C@H]1C=C2Cl
Barrier: 45.1 ± 0.9 kcal/mol
Reaction energy: +23.4 ± 0.9 kcal/mol

Reactant: C#N.O=C(F)Cc1ccc(Cl)cc1
Product: O=C(F)C[C@]12C=C[C@](Cl)(C=C1)N=C2
Barrier: 46.6 ± 0.9 kcal/mol
Reaction energy: +24.9 ± 1.0 kcal/mol

Reactant: C#N.O=C(F)Cc1ccc(Cl)cc1
Product: N#CC1C=C(CC(=O)F)CC=C1Cl
Barrier: 58.4 ± 0.9 kcal/mol
Reaction energy: +6.3 ± 0.9 kcal/mol

Reactant: C#N.O=C(F)Cc1ccc(Cl)cc1
Product: N=CC1(Cl)C=C=C(CC(=O)F)C=C1
Barrier: 101.9 ± 1.0 kcal/mol
Reaction energy: +69.5 ± 0.9 kcal/mol


Reactant: C1C2CP1SS2.OC1CCO1
Product: OC1CCP23(CC(C2)SS3)O1
Barrier: 58.2 ± 0.8 kcal/mol
Reaction energy: -30.9 ± 0.8 kcal/mol

Reactant: C1C2CP1SS2.OC1CCO1
Product: OC1CCOP123CC(C2)SS3
Barrier: 59.8 ± 0.9 kcal/mol
Reaction energy: -21.1 ± 0.8 kcal/mol


Reactant: C=C(C)CCC(C)C=O
Product: CC1=COC(C)(C)CC1
Barrier: 45.9 ± 0.4 kcal/mol
Reaction energy: -10.8 ± 0.4 kcal/mol

Reactant: C=C(C)CCC(C)C=O
Product: CC1=CC[C@@H](C)[C@@H](O)C1
Barrier: 45.9 ± 0.4 kcal/mol
Reaction energy: -13.8 ± 0.4 kcal/mol

Reactant: C=C(C)CCC(C)C=O
Product: CC1=COCC(C)CC1
Barrier: 52.8 ± 0.4 kcal/mol
Reaction energy: +0.1 ± 0.4 kcal/mol

Reactant: C=C(C)CCC(C)C=O
Product: C[C@@H]1CC[C@H](C)C(=O)C1
Barrier: 53.6 ± 0.4 kcal/mol
Reaction energy: -25.0 ± 0.4 kcal/mol

Reactant: C=C(C)CCC(C)C=O
Product: C/C=C\O.C=CC(=C)C
Barrier: 62.4 ± 0.4 kcal/mol
Reaction energy: +29.1 ± 0.4 kcal/mol

Reactant: C=C(C)CCC(C)C=O
Product: C=C(C)C/C=C/C.C=O
Barrier: 77.2 ± 0.4 kcal/mol
Reaction energy: +30.4 ± 0.4 kcal/mol

Reactant: C=C(C)CCC(C)C=O
Product: C=CCCC(=C)C.C=O
Barrier: 83.6 ± 0.4 kcal/mol
Reaction energy: +33.2 ± 0.4 kcal/mol


Reactant: C=C(/N=C/O)/C(Cl)=C/C
Product: C/C=C(\Cl)C1=NC(O)C1
Barrier: 37.5 ± 0.6 kcal/mol
Reaction energy: +12.8 ± 0.6 kcal/mol

Reactant: C=C(/N=C/O)/C(Cl)=C/C
Product: C=C(NC=O)/C(Cl)=C/C
Barrier: 38.1 ± 0.7 kcal/mol
Reaction energy: -8.8 ± 0.6 kcal/mol